[3,3] sigmatropic shift, calculated barrier (electronic energies, gas phase; closed-shell steps only; machine-learned potential, ±3 kJ/mol)

(barrier; kJ/mol)
C=CNC(C=C)(CCl)NC → CN/C(=C/CCC=N)CCl: 170
C/C=C(/CN)OC=C=C=CO → C#C/C(=C\O)C(C)C(=O)CN: 119
C=CC(C)(S)N(C)C=O → C/N=C\OC/C=C(/C)S: 239
N#COC1(Cl)CN=C1Br → O=C=NN1CC(Cl)=C1Br: 154
C=NCC(CC)C(=C)C → C=NCC/C(C)=C\CC: 162
C#CSC1NN=C1SC → CSC1=CNN1C=C=S: 122
C=C=C(C)N=C=CS → CC#CCC(S)C#N: 95
C=CNC(C=C)(CCl)NC → CN/C(=C\CCC=N)CCl: 181
N=C1C[C@H]2C(=C=O)[C@@H]12 → C=C1NC(=O)C2=CC12: 227
C=C(OC/C=C/C)SC=S → C=CC(C)CC(=O)SC=S: 96